Lowest calculated barriers found (electronic energies, gas phase; reactants and products apart; closed-shell steps only)

reaction, barrier, reaction energy (kcal/mol)
C=CCC(=C)[C@H](O)[C@@H](C)Br>>C=C1C[C@@H](C)O[C@@H]1[C@@H](C)Br,56 ± 1,-11 ± 1
C=CCC(=C)[C@H](O)[C@@H](C)Br>>Br.C=CCC(=C)/C(O)=C/C,58 ± 1,+16 ± 1
C=CCC(=C)[C@H](O)[C@@H](C)Br>>Br.C=CCC(=C)C(O)C=C,62 ± 1,+25 ± 1
C=CCC(=C)[C@H](O)[C@@H](C)Br>>CC(Br)C(O)=C1CCCC1,63 ± 2,-21 ± 1
C=CCC(=C)[C@H](O)[C@@H](C)Br>>C=CC[C@@]1(C)O[C@@H]1[C@@H](C)Br,73 ± 1,+7 ± 1
C=CCC(=C)[C@H](O)[C@@H](C)Br>>C#C[C@H](O)[C@@H](C)Br.C=CC,73 ± 1,+39 ± 1
C=CCC(=C)[C@H](O)[C@@H](C)Br>>C=CCC(=C)/C=C(/C)Br.O,76 ± 1,+14 ± 1
C=CCC(=C)[C@H](O)[C@@H](C)Br>>C=CCC(=C)C=O.CCBr,95 ± 1,+13 ± 1
CNC(C)(Cl)C(C)(C)C>>C=C(NC)C(C)(C)C.Cl,19 ± 1,+19 ± 1
CNC(C)(Cl)C(C)(C)C>>CNC(C)(C)C(C)(C)Cl,54 ± 1,+4 ± 1
CNC(C)(Cl)C(C)(C)C>>C.C=C(C)C(C)(Cl)NC,93 ± 2,+21 ± 1
C/C=C(/C)C(=N)CP>>C=C/C(C)=C(\N)CP,32 ± 1,+1 ± 1
C/C=C(/C)C(=N)CP>>CCC1(C)PCC1=N,68 ± 1,-7 ± 1
C/C=C(/C)C(=N)CP>>CC[C@]1(C)C(=N)[C@H]1P,71 ± 2,+20 ± 1
C/C=C(/C)C(=N)CP>>C[C@H]1C(=N)CP[C@H]1C,80 ± 1,-19 ± 1
CN1N=C1CF.O=C=NC(=O)O>>CN1N=C1CF.N=C=O.O=C=O,8 ± 1,-10 ± 1